Computed activation energies (electronic energies, gas phase; closed-shell steps only; from a machine-learned potential)

reaction, barrier (kcal/mol)
O=C(O)CC(=O)OCS>>C=S.O=C(O)CC(=O)O,30.0 ± 0.6
O=C(O)CC(=O)OCS>>C=C(O)OCS.O=C=O,33.5 ± 0.6
O=C(O)CC(=O)OCS>>C=O.O=C(O)CC(=O)S,58.2 ± 0.7
O=C(O)CC(=O)OCS>>O=C(O)/C=C(\O)OCS,66.6 ± 0.6
COOCC(=O)OCC=O>>COOCC1(O)OC=CO1,47.4 ± 0.4
COOCC(=O)OCC=O>>COOCC(=O)O/C=C/O,71.3 ± 0.4
COOCC(=O)OCS>>C=S.COOCC(=O)O,30.2 ± 0.6
COOCC(=O)OCS>>O=C(COCO)OCS,66.8 ± 0.7
N#CCCOC(=O)CC#N>>C=CC#N.N#CCC(=O)O,49.5 ± 0.7
N#CCCOC(=O)CC#N>>N#C/C=C(/O)OCCC#N,66.5 ± 0.7
N#CCCOC(=O)CC#N>>N#C/C=C(\O)OCCC#N,69.2 ± 0.7
N#CCCOC(=O)CC#N>>N#CC=C=O.N#CCCO,72.4 ± 0.7
N#CCCOC(=O)CC#N>>N#CCCOC(=O)C=C=N,84.2 ± 0.7
COC(=O)COC(F)(F)F>>CO/C(O)=C\OC(F)(F)F,73.6 ± 0.7
COC(=O)COC(F)(F)F>>COC(=O)CF.O=C(F)F,82.3 ± 0.7
COC(=O)COC(F)(F)F>>CO.O=C=COC(F)(F)F,83.5 ± 0.7
COC(=O)COC(F)(F)F>>COCC(=O)OC(F)(F)F,85.4 ± 0.7
COC(=O)COC(F)(F)F>>COC1(F)COC(F)(F)O1,87.4 ± 0.7
COC(=O)COC(F)(F)F>>O=C1CCO1.OC(F)(F)F,92.2 ± 0.9
COC(=O)COC(F)(F)F>>OC1(COC(F)(F)F)CO1,93.1 ± 0.7
COP(=O)(OC)OCC(=O)OCSC>>COP(=O)(OC)OCC=O.CSC=O,78.1 ± 1.0
COP(=O)(OC)OCC(=O)OCSC>>COP(=O)(OC)OCC(=O)CSCO,88.7 ± 1.0
C=CCOC(=O)COP(=O)(OC)OC>>C=C=C.COP(=O)(OC)OCC(=O)O,69.0 ± 1.0
C[Si](C)(C)CC(=O)OCC=O>>C[Si](C)(C)CC1(O)OC=CO1,44.4 ± 0.8
C[Si](C)(C)CC(=O)OCC=O>>C=C1OCC(O[Si](C)(C)C)O1,47.0 ± 0.8
C[Si](C)(C)CC(=O)OCC=O>>C[Si](C)(C)/C=C1/OCC(O)O1,55.1 ± 0.8
C[Si](C)(C)CC(=O)OCC=O>>C[Si](C)(C)CC(=O)O/C=C/O,70.5 ± 0.8
C[Si](C)(C)CC(=O)OCC=O>>C[Si](C)(C)C=C=O.O=CCO,74.7 ± 0.8
C=CCCC(=O)OCC#CC>>C=C=C(C)OC(=O)CCC=C,44.7 ± 0.5
C=CCCC(=O)OCC#CC>>C=C.C=CC(=O)OCC#CC,72.6 ± 0.5
C=CCCC(=O)OCC#CC>>C=CCC=C=O.CC#CCO,77.3 ± 0.5
C=CCCC(=O)OCC#CC>>C=CC/C=C(\O)OCC#CC,78.5 ± 0.5
C=CCCC(=O)OCC#CC>>CC#CCOC1(O)CC=CC1,81.5 ± 2.0
C=CCCC(=O)OCC#CC>>C=CCCC1OC=C=C(C)O1,87.5 ± 0.4
C=CCCC(=O)OCC#CC>>C=CCCC1(O)OC=C=C1C,100.0 ± 2.1
C=CCCC(=O)OCC#CC>>C=CC/C=C1/OCC=C(C)O1,102.9 ± 0.5
NCCOC(=O)CCF>>OC1(CCF)NCCO1,42.3 ± 0.7
NCCOC(=O)CCF>>O=C(CCF)NCCO,53.1 ± 0.6
NCCOC(=O)CCF>>C=CN.O=C(O)CCF,54.6 ± 0.6
NCCOC(=O)CCF>>C=CC(=O)OCCN.F,59.1 ± 0.6
NCCOC(=O)CCF>>CCF.O=C1NCCO1,86.8 ± 0.6
C=C(C)CC(=O)OCC(C)(C)C>>C=C(C)C=C=O.CC(C)(C)CO,74.0 ± 0.5
C=C(C)CC(=O)OCC(C)(C)C>>C=C(O)OCC(C)(C)C.C=C=C,84.0 ± 0.5
C=C(C)CC(=O)OCC(C)(C)C>>C=C(C)C.C=C(C)CC(=O)OC,113.1 ± 0.5
O=NOCC(=O)OCC(=O)O>>N=O.O=CC(=O)OCC(=O)O,43.0 ± 0.8
O=NOCC(=O)OCC(=O)O>>O=NOCC1(O)OCC(=O)O1,47.5 ± 0.8
O=NOCC(=O)OCC(=O)O>>O=NOCC(=O)OC(=O)CO,57.0 ± 0.8
O=NOCC(=O)OCC(=O)O>>O=NOCC1(O)OC=C(O)O1,58.7 ± 0.8
O=NOCC(=O)OCC(=O)O>>O=NC(O)C(=O)OCC(=O)O,74.0 ± 2.2
O=NOCC(=O)OCC(=O)O>>O=NO/C=C(/O)OCC(=O)O,74.0 ± 0.8
O=NOCC(=O)OCC(=O)O>>O=NOCC(=O)OC=C(O)O,75.9 ± 0.8
O=NOCC(=O)OCC(=O)O>>O.O=C=COC(=O)CON=O,81.8 ± 0.8
O=NOCC(=O)OCC(=O)O>>COC(=O)CON=O.O=C=O,82.1 ± 0.8